Computed reactions, easiest found (electronic energies, gas phase; products apart; closed-shell steps only; machine-learned potential, ±0.7 kcal/mol)

Reactant: CO[C@H](C)C[C@](C)(N)ON
Product: COC(C)CC(C)=N.NO
Barrier: 50.0 kcal/mol
Reaction energy: 15.1 kcal/mol

Reactant: CO[C@H](C)C[C@](C)(N)ON
Product: CC(=N)ON.COC(C)C
Barrier: 92.9 kcal/mol
Reaction energy: 10.3 kcal/mol